Loss of acetaldehyde, calculated barrier and reaction energy (gas phase, no zero-point energy; products apart; closed-shell steps only; machine-learned potential)

(barrier, reaction energy; kcal/mol)
- C=COC(C)(C)[SiH2]N → C=C(C)[SiH2]N.CC=O: 37.8 ± 0.6, 2.3 ± 0.6
- CC(O)OC(=N)COO → CC=O.NC(=O)COO: 41.9 ± 0.6, 1.4 ± 0.6
- CC(O)CC#CCl → C=C=CCl.CC=O: 46.1 ± 0.5, 11.4 ± 0.5
- CC(O)ONO → CC=O.ONO: 50.2 ± 0.4, 16.4 ± 0.4
- CCOC(C)C(C)=O → C/C=C(\C)O.CC=O: 58.4 ± 0.3, 15.2 ± 0.3
- COC(C)OC=S → CC=O.COC=S: 59.8 ± 0.5, 10.5 ± 0.5
- CC(O)C(=C=O)CCO → CC=O.O=C=CCCO: 60.1 ± 0.4, 15.6 ± 0.4
- CC/C(OC(C)=O)=C(/C)F → C=C(F)C(=O)CC.CC=O: 65.0 ± 0.8, 25.7 ± 0.7
- CS[C@@H](O)/C=C/[C@@H](S)C(C)=O → CC=O.CSC(O)/C=C/C=S: 78.4 ± 0.8, 23.2 ± 0.8
- CC(O)CC#CCl → CC#CCl.CC=O: 90.2 ± 0.5, 13.8 ± 0.5
- C=CN(C)CC(C)O → C=CN(C)C.CC=O: 94.8 ± 0.6, 15.8 ± 0.6
- C[C@@H](O)[C@@H](N)[C@](C)(N)F → CC(N)(F)CN.CC=O: 98.6 ± 0.6, 13.9 ± 0.6